Calculated reactions (gas phase, electronic energies; relative to separate molecules; closed-shell steps only)

Reactions of C=CC(=C)OC.FCCCCl
- CO/C(C)=C/CC(CF)CCl: activation energy 232 ± 9 kJ/mol  (addition)
- C=C(CCC(Cl)CCF)OC: activation energy 355 ± 3 kJ/mol  (addition)
- C=C(CCC(CF)CCl)OC: activation energy 369 ± 3 kJ/mol  (addition)